[1,2] hydrogen shift, calculated (gas phase, no zero-point energy; closed-shell steps only; from a machine-learned potential)

barrier, reaction energy in kcal/mol
C=C1OC2CN3[BH-]1[NH+]23 → C=C1OC2C[NH+]3[BH-]1N23: 31.9 ± 0.6, -4.7 ± 0.6
CCC(C)NS → CCC(C)[NH2+][S-]: 41.8 ± 0.4, 8.7 ± 0.5
C/N=C1\[C]NC(O)O1 → C/N=C1\C=NC(O)O1: 48.1 ± 0.6, -32.0 ± 0.6
CCSC(C)C(N)(N)NO → CCSC(C)C(N)(N)[NH2+][O-]: 50.8 ± 0.7, 15.3 ± 0.7
O=C1NC=C(CF)C1F → [O-]C1=C(F)C(CF)C=[NH+]1: 58.6 ± 0.7, 37.2 ± 0.6
COCC(F)N=C=C=O → COC/C(F)=[NH+]/C#C[O-]: 59.3 ± 0.6, 6.7 ± 0.6
CN(C)/C(F)=N/O → CN(C)/C(F)=[NH+]/[O-]: 60.5 ± 0.5, 21.8 ± 0.5
C=NCC1=COCC1=O → [CH2-]/[NH+]=C\C1=COCC1=O: 65.7 ± 0.6, 21.9 ± 0.7
C=C(C)N(C)/C(CCS)=N/N → C=C(C)N(C)/C(CCS)=[NH+]/[NH-]: 72.4 ± 0.8, 23.1 ± 0.8
[BH3-][N+]#CCc1cccs1 → [BH3-]/N=C\C=C1/C=CC=[S+]1: 73.2 ± 0.6, 54.9 ± 2.1
CCC=C=C=NC(C)NN → CCC=C=[C-]/N=C(\C)[NH2+]N: 78.5 ± 0.7, 47.5 ± 0.7
C=CC(CC)(CC)N=C → [CH]NC(C=C)(CC)CC: 82.8 ± 0.6, 34.6 ± 0.6